Easiest reactions found, calculated (gas phase, electronic energies; reactants and products apart; closed-shell steps only; from a machine-learned potential)

reaction, barrier, reaction energy (kcal/mol)
CN1CCC(C#N)=C1N>>CN1CCC(=C=N)C1=N  51.8 ± 0.6  20.6 ± 0.6
CN1CCC(C#N)=C1N>>CN1CCC(C#N)C1=N  63.1 ± 0.6  -2.3 ± 0.6
CN1CCC(C#N)=C1N>>C/N=C(\N)C1(C#N)CC1  72.4 ± 2.1  14.9 ± 0.6
CN1CCC(C#N)=C1N>>C=CC(C#N)/C(N)=N/C  85.9 ± 0.7  14.9 ± 0.6
O=CCSSCS>>C=S.O=CCSS  51.9 ± 0.5  27.1 ± 0.5
O=CCSSCS>>O=CCSCSS  55.5 ± 0.6  -0.7 ± 0.5
O=CCSSCS>>O=CC=S.SCS  60.2 ± 0.5  30.1 ± 0.5
O=CCSSCS>>O/C=C/SSCS  65.8 ± 0.5  6.1 ± 0.5
O=CCSSCS>>O=CCS.S=CS  72.5 ± 0.5  21.3 ± 0.5
O=CCSSCS>>C1CSSCSO1  90.8 ± 0.5  7.6 ± 0.5
N#CCSSCCO>>N#CC=S.OCCS  63.6 ± 0.6  32.8 ± 0.6
N#CCSSCCO>>C=CSSCC#N.O  68.6 ± 0.6  14.5 ± 0.6
N#CCSSCCO>>N#CCS.OCC=S  76.8 ± 0.6  29.1 ± 0.6
N#CCSSCCO>>N#CSCSCCO  86.0 ± 0.6  10.1 ± 0.6
N#CCSSCCO>>C=O.CSSCC#N  99.2 ± 0.6  20.3 ± 0.6
CS[C@]1(C)C=N[C@@H]1C=C=N>>CS/C(C)=C\N=C\C=C=N  30.5 ± 0.8  -13.5 ± 0.7
CS[C@]1(C)C=N[C@@H]1C=C=N>>CS/C(C)=C/N=C\C=C=N  32.9 ± 0.7  -12.0 ± 0.7
CS[C@]1(C)C=N[C@@H]1C=C=N>>CSC(C)(C=N)/C=C/C#N  44.3 ± 0.7  -34.3 ± 0.7
CS[C@]1(C)C=N[C@@H]1C=C=N>>C[SH+]/C(C)=C\N=C\[CH-]C#N  47.3 ± 0.8  6.1 ± 0.7
CS[C@]1(C)C=N[C@@H]1C=C=N>>C=S.CC1=CNC1C=C=N  48.5 ± 0.7  33.8 ± 0.7
CS[C@]1(C)C=N[C@@H]1C=C=N>>CS/C(C)=C/N1C=CC1=N  58.1 ± 0.7  -1.1 ± 0.7
C/N=C(\NC)ON>>C.C=NC(=N)ON  80.2 ± 0.5  12.2 ± 0.5
CC1CC=C1O.S=CC(Br)C1=NON1>>C[C@H]1C[C@H]([C@H](S)[C@H](Br)C2=NON2)C1=O  3.4 ± 1.0  -40.9 ± 1.0
CC1CC=C1O.S=CC(Br)C1=NON1>>CC1=C(O)[C@H]([C@@H](S)[C@@H](Br)C2=NON2)C1  4.2 ± 1.0  -31.0 ± 1.0
CC1CC=C1O.S=CC(Br)C1=NON1>>C[C@H]1C[C@H](C2([C@@H](Br)C=S)NON2)C1=O  20.3 ± 1.0  -24.6 ± 1.0